Calculated reactions and barriers (gas phase, no zero-point energy; products apart, ions in contact; closed-shell steps only)

reactant: COC[C@H:2]1[C@@H:1](C)C=C[CH2:4][CH2:3]1
product: C/[CH:1]=C/C=[CH2:4].COC[CH:2]=[CH2:3]
bonds: broken C1-C2, C3-C4
barrier: 283 ± 2 kJ/mol
reaction energy: 178 ± 2 kJ/mol

reactant: C[C@H]1C=CCC[C@H:1]1[CH2:2][O:3]C
product: CC1C=CCC[C:1]1=[CH2:2].C[OH:3]
bonds: broken C1-H4, C2-O3; formed O3-H4
barrier: 305 ± 2 kJ/mol
reaction energy: 60 ± 2 kJ/mol

reactant: COC[C@@H]1C[CH2:2]C=C[C@@H:1]1[CH3:3]
product: COCC1C[CH:2]=CC=[CH:1]1.[CH4:3]
bonds: broken C1-C3, C2-H4; formed C3-H4
barrier: 345 ± 2 kJ/mol
reaction energy: 75 ± 2 kJ/mol


reactant: C=[CH:1][C@H:2](C)[C@H:3](C)/C(N)=N/OP
product: C/[CH:2]=[C:3](C)\C(N)=N\OP.C=[CH2:1]
bonds: broken C1-C2, C3-H4; formed C1-H4
barrier: 341 ± 9 kJ/mol
reaction energy: 104 ± 3 kJ/mol


reactant: CO[CH2:3][CH:1]1C=C[CH2:2]CC1
product: C1=[CH:1]CC[CH:2]=C1.CO[CH3:3]
bonds: broken C1-C3, C2-H4; formed C3-H4
barrier: 348 ± 2 kJ/mol
reaction energy: 100 ± 2 kJ/mol

reactant: COCC1[CH:1]=C[CH2:4][CH2:3][CH2:2]1
product: COCC([CH2:1]C=[CH2:4])[CH:2]=[CH2:3]
bonds: broken C2-H5, C3-C4; formed C1-H5
barrier: 397 ± 2 kJ/mol
reaction energy: 100 ± 2 kJ/mol


reactant: C=CN[CH2:1][O:2][CH2:3][Cl:4]
product: C=C[NH+]=[CH2:1].[Cl-:4].[O:2]=[CH2:3]
bonds: broken C1-O2, C3-Cl4
barrier: 107 ± 2 kJ/mol
reaction energy: 79 ± 2 kJ/mol

reactant: ClCOC[NH:2]C=[CH2:1]
product: ClCOC/[N:2]=C/[CH3:1]
bonds: broken N2-H3; formed C1-H3
barrier: 277 ± 2 kJ/mol
reaction energy: -9 ± 2 kJ/mol

reactant: C=C[NH:1][CH2:2][O:3][CH2:4]Cl
product: C=C[NH:1][CH2:4]Cl.[CH2:2]=[O:3]
bonds: broken N1-C2, O3-C4; formed N1-C4
barrier: 327 ± 2 kJ/mol
reaction energy: 61 ± 2 kJ/mol

reactant: Cl[CH2:5][O:4][CH2:3][NH:2]C=[CH2:1]
product: Cl[CH2:5][CH2:1]C=[NH:2].[CH2:3]=[O:4]
bonds: broken N2-C3, O4-C5; formed C1-C5
barrier: 376 ± 2 kJ/mol
reaction energy: 38 ± 2 kJ/mol